Computed reactions, easiest found (gas phase, no zero-point energy; reactants and products apart; closed-shell steps only)

Reactant: CC(C=O)c1ccc(C(F)(F)F)cc1
Product: C/C(=C/O)c1ccc(C(F)(F)F)cc1
Barrier: 73 ± 1 kcal/mol
Reaction energy: +5 ± 1 kcal/mol

Reactant: CC(C=O)c1ccc(C(F)(F)F)cc1
Product: CC1=C2C=CC(C(F)(F)F)=CC2OC1
Barrier: 74 ± 1 kcal/mol
Reaction energy: +29 ± 1 kcal/mol

Reactant: CC(C=O)c1ccc(C(F)(F)F)cc1
Product: C/C(C=O)=C1\C=CC(C(F)(F)F)=CC1
Barrier: 95 ± 2 kcal/mol
Reaction energy: +25 ± 1 kcal/mol

Reactant: O=C(CB(O)O)OO
Product: C=C=O.OOB(O)O
Barrier: 38 ± 1 kcal/mol
Reaction energy: +19 ± 1 kcal/mol

Reactant: O=C(CB(O)O)OO
Product: C=C(OO)OB(O)O
Barrier: 40 ± 1 kcal/mol
Reaction energy: +5 ± 1 kcal/mol

Reactant: O=C(CB(O)O)OO
Product: OO/C(O)=C/B(O)O
Barrier: 71 ± 1 kcal/mol
Reaction energy: +18 ± 1 kcal/mol

Reactant: O=C(CB(O)O)OO
Product: CC(=O)OO.O=BO
Barrier: 71 ± 1 kcal/mol
Reaction energy: +26 ± 1 kcal/mol

Reactant: C=CC(=C)C.O=C(CF)OO
Product: C=CC1(C)CO1.O=C(O)CF
Barrier: 17 ± 1 kcal/mol
Reaction energy: -48 ± 1 kcal/mol

Reactant: C=CC(=C)C.O=C(CF)OO
Product: C=C=C(C)CC(O)(CF)OO
Barrier: 46 ± 1 kcal/mol
Reaction energy: +7 ± 1 kcal/mol

Reactant: C=CC(=C)C.O=C(CF)OO
Product: C=C(C)CCO/C(=C/F)OO
Barrier: 53 ± 1 kcal/mol
Reaction energy: +18 ± 1 kcal/mol

Reactant: O=CC(CCl)Cc1ccc(C(F)(F)F)cc1
Product: C=C1C=CC(C(F)(F)F)=CC1.O=C/C=C/Cl
Barrier: 72 ± 1 kcal/mol
Reaction energy: +54 ± 1 kcal/mol

Reactant: O=CC(CCl)Cc1ccc(C(F)(F)F)cc1
Product: FC(F)(F)C1=CC=C2CC(CCl)=COC2C1
Barrier: 101 ± 1 kcal/mol
Reaction energy: +25 ± 1 kcal/mol

Reactant: C=C(O)C(C)C(N)N
Product: C=C(O)C(C)C=N.N
Barrier: 50 ± 1 kcal/mol
Reaction energy: +18 ± 1 kcal/mol

Reactant: C=C(O)C(C)C(N)N
Product: C=C=C(C)C(N)N.O
Barrier: 92 ± 1 kcal/mol
Reaction energy: +32 ± 1 kcal/mol

Reactant: C=C(O)C(C)C(N)N
Product: C=C=O.CCC(N)N
Barrier: 97 ± 1 kcal/mol
Reaction energy: +21 ± 1 kcal/mol

Reactant: C=C(O)C(C)C(N)N
Product: C=C(O)CC.N=CN
Barrier: 98 ± 1 kcal/mol
Reaction energy: +14 ± 1 kcal/mol

Reactant: NP1CC1F.O=C/C(S)=N\O
Product: [NH2+]=PC(F)CN(O)/C(S)=C/[O-]
Barrier: 44 ± 2 kcal/mol
Reaction energy: +14 ± 2 kcal/mol